Calculated reactions (electronic energies, gas phase; relative to separate molecules; closed-shell steps only; from a machine-learned potential)

From C/C(N)=C/CF.OCC1(Cl)CO1

| product | barrier (kcal/mol) |
|---|---|
| C[C@@](N)(CCF)OC[C@]1(Cl)CO1 | 37.1 ± 0.8 |
| C[C@@H](N)[C@H](CF)OC[C@]1(Cl)CO1 | 63.5 ± 0.8 |

From C=COC(C)SN

| product | barrier (kcal/mol) |
|---|---|
| C=CSN.CC=O | 44.4 ± 0.5 |
| C=COSC(C)N | 67.5 ± 0.5 |
| CC(CC=O)SN | 67.9 ± 2.1 |

From C[C@@H]1NC(C)(C)C(=O)[C@H]1C

| product | barrier (kcal/mol) |
|---|---|
| CC1=C([O-])C(C)(C)[NH2+]C1C | 56.6 ± 0.7 |
| C/C=C(\C)C=O.CC(C)=N | 74.8 ± 0.8 |
| C=CNC(C)(C)/C(O)=C\C | 78.5 ± 0.7 |
| C=CC(C)NC(C)(C)C=O | 84.0 ± 0.7 |

From C=CC1CC1=O.NN1NN1

| product | barrier (kcal/mol) |
|---|---|
| NN1NN1CCC1CC1=O | 49.5 ± 0.7 |
| O=C1CC1CCNN1NN1 | 55.6 ± 0.7 |
| C[C@@H](NN1NN1)[C@H]1CC1=O | 60.9 ± 0.7 |

From CCC/N=C(/Cl)C#N

| product | barrier (kcal/mol) |
|---|---|
| CC/C=N/C(Cl)=C=N | 56.2 ± 0.6 |
| C=C.C=NC(Cl)C#N | 59.7 ± 0.6 |
| C#N.CC/C=N\[C]Cl | 67.0 ± 0.6 |
| C=NC(Cl)=C=NCC | 79.2 ± 2.1 |
| CCC1N=C(Cl)C1=N | 95.9 ± 0.6 |

From C[C@@H]1CN(C)[C@H]1CN

| product | barrier (kcal/mol) |
|---|---|
| C/C=C/CN.C=NC | 65.7 ± 2.1 |

From CC[C@@](S)(ON)[C@]1(O)C[C@H]1C

| product | barrier (kcal/mol) |
|---|---|
| CCC(=S)[C@]1(O)C[C@H]1C.NO | 39.7 ± 0.8 |
| CCC(=[SH+])[C@]1(O)C[C@H]1C.N[O-] | 51.4 ± 2.1 |
| CCC[C@]1(O)S[C@]1(CC)ON | 56.2 ± 0.8 |
| CCCC(=O)C(S)(CC)ON | 76.0 ± 0.8 |

From CCCSC=S.OCC[SiH3]

| product | barrier (kcal/mol) |
|---|---|
| CCCSC(S)OCC[SiH3] | 32.7 ± 0.7 |
| C=S.CCCS[SiH2]CCO | 44.8 ± 0.7 |
| OCC[SiH2]CCCSC=S.[H][H] | 85.2 ± 0.7 |